Loss of hydroxide, calculated barrier and reaction energy (electronic energies, gas phase; products in contact; closed-shell steps only)

barrier, reaction energy in kcal/mol
[O-]/C(=C\CF)CCO | FC/C=C1/CCO1.[OH-] | 91.0 ± 0.6 | 55.5 ± 0.6
[O-]/C(=C\CCO)CO | OCC1=CCCO1.[OH-] | 85.1 ± 0.3 | 42.1 ± 0.3
C=C([O-])CO | C=C1CO1.[OH-] | 81.4 ± 0.3 | 61.0 ± 0.2
C=C([O-])CCO | C=C1CCO1.[OH-] | 88.2 ± 0.3 | 50.5 ± 0.2
[O-]/C(=C\CCO)CO | OCC/C=C1/CO1.[OH-] | 88.1 ± 0.3 | 69.8 ± 0.3
C=C([O-])CCCO | C=C1CCCO1.[OH-] | 47.3 ± 0.3 | 30.3 ± 0.3